Computed barriers and reaction energies (gas phase, electronic energies; products apart; closed-shell steps only; ±0.4 kcal/mol)

CCC1([CH2:1][CH:2](C)[OH:3])CC1>>CCC1(/[CH:1]=[CH:2]\C)CC1.[OH2:3]
broken C1–H4, C2–O3; formed O3–H4
activation energy 74.9 kcal/mol, ΔE = 13.5 kcal/mol

CCC1([CH2:1][CH:2](C)[OH:3])CC1>>CCC1([CH3:1])CC1.C[CH:2]=[O:3]
broken C1–C2, O3–H4; formed C1–H4
activation energy 89.7 kcal/mol, ΔE = 13.0 kcal/mol

CCC1(C[CH:1]([CH3:2])[OH:3])CC1>>CCC1(C[CH:1]=[O:3])CC1.[CH4:2]
broken C1–C2, O3–H4; formed C2–H4
activation energy 89.9 kcal/mol, ΔE = 11.5 kcal/mol

CCC1([CH2:1][CH:2](O)[CH3:3])CC1>>CCC1(/[CH:1]=[CH:2]/O)CC1.[CH4:3]
broken C1–H4, C2–C3; formed C3–H4
activation energy 115.6 kcal/mol, ΔE = 18.9 kcal/mol

O=C1SC(=[C:1]=O)[C:3]2=C[CH:2]12>>O=C1SC2=[C:3](C=[CH:2]1)[C:1]2=O
broken C2–C3; formed C1–C3
activation energy 8.9 kcal/mol, ΔE = -32.3 kcal/mol

O=C1S[C:2](=[C:1]=O)[C:4]2=[CH:3]C12>>O=C1S[C@:2]23[C:1](=O)[C@:4]24[C@@H]1[C@@H:3]34
formed C1–C4, C2–C3
activation energy 40.5 kcal/mol, ΔE = 9.4 kcal/mol

O=C=[C:1]1C2=C[CH:4]2[C:3](=O)[S:2]1>>O=C=[C:1]=C1C=[CH:4]1.O=[C:3]=[S:2]
broken C1–S2, C3–C4
activation energy 43.2 kcal/mol, ΔE = 1.8 kcal/mol